Computed reactions, easiest found (gas phase, no zero-point energy; relative to separate molecules; ±0.5 kcal/mol)

Reactions of CCO.O=C=CS

| product | reaction energy (kcal/mol) | barrier (kcal/mol) |
|---|---|---|
| CCO/C(O)=C\S | -13.2 | 27.6 |
| CCOC(=O)CS | -40.1 | 36.0 |
| C[C@H](O)[C@H](S)C=O | -28.6 | 45.1 |
| OCCC(O)C=S | -16.1 | 56.0 |